Computed activation energies (electronic energies, gas phase; relative to separate molecules; closed-shell steps only)

{
  "reactant": "CON(C)CO",
  "reactions_kcal_mol": [
    {
      "product": "C=NCO.CO",
      "barrier": 58.0,
      "error": 0.4,
      "type": "loss of methanol"
    },
    {
      "product": "C/N=C/O.CO",
      "barrier": 59.9,
      "error": 0.4,
      "type": "loss of methanol"
    },
    {
      "product": "C/N=C\\O.CO",
      "barrier": 62.0,
      "error": 0.4,
      "type": "loss of methanol"
    },
    {
      "product": "CNC=O.CO",
      "barrier": 71.9,
      "error": 0.4,
      "type": "loss of methanol"
    },
    {
      "product": "C=O.CNOC",
      "barrier": 81.6,
      "error": 0.4,
      "type": "loss of formaldehyde"
    },
    {
      "product": "CNC(O)OC",
      "barrier": 84.7,
      "error": 0.5
    }
  ]
}

---

{
  "reactant": "C/N=C1\\CC1(C)F",
  "reactions_kcal_mol": [
    {
      "product": "C=C(C)/C(F)=N\\C",
      "barrier": 39.2,
      "error": 0.5
    },
    {
      "product": "C=N/C(C)=C(/C)F",
      "barrier": 48.2,
      "error": 2.1
    },
    {
      "product": "C/N=C1C=C\\1C.F",
      "barrier": 66.5,
      "error": 0.5,
      "type": "loss of hydrogen fluoride"
    },
    {
      "product": "C=C1C/C1=N\\C.F",
      "barrier": 68.3,
      "error": 0.5,
      "type": "loss of hydrogen fluoride"
    },
    {
      "product": "C=C(F)/C(C)=N\\C",
      "barrier": 73.8,
      "error": 0.5
    }
  ]
}

---

{
  "reactant": "C=C(C=O)[Si](C)(C)C",
  "reactions_kcal_mol": [
    {
      "product": "C=C=CO[Si](C)(C)C",
      "barrier": 43.1,
      "error": 0.6,
      "type": "[1,3] shift of a group"
    },
    {
      "product": "C=C=C=O.C[SiH](C)C",
      "barrier": 75.3,
      "error": 0.6
    },
    {
      "product": "C=C=CO.C=[Si](C)C",
      "barrier": 75.5,
      "error": 0.6
    },
    {
      "product": "C#C[Si](C)(C)C.[C-]#[O+].[H][H]",
      "barrier": 83.7,
      "error": 0.6
    },
    {
      "product": "C=C[Si](C)(C)C.[C-]#[O+]",
      "barrier": 87.4,
      "error": 0.6,
      "type": "loss of carbon monoxide"
    },
    {
      "product": "C=CC=O.C=[Si](C)C",
      "barrier": 95.9,
      "error": 0.6
    }
  ]
}

---

{
  "reactant": "CC(Cl)c1ncon1.CCS/N=C\\O",
  "reactions_kcal_mol": [
    {
      "product": "CCSN(C=O)[C@@H]1NC([C@@H](C)Cl)=NO1",
      "barrier": 29.2,
      "error": 1.0,
      "type": "addition"
    }
  ]
}

---

{
  "reactant": "C[C@@H](O)[C@H]1C=NC1",
  "reactions_kcal_mol": [
    {
      "product": "C=N/C=C/C(C)O",
      "barrier": 34.9,
      "error": 0.5,
      "type": "ring opening"
    },
    {
      "product": "C=N/C=C\\C(C)O",
      "barrier": 38.3,
      "error": 0.5,
      "type": "ring opening"
    },
    {
      "product": "C#N.C=CC(C)O",
      "barrier": 52.5,
      "error": 2.1,
      "type": "retro-[2+2] cycloaddition"
    },
    {
      "product": "C1=CNC1.C=CO",
      "barrier": 64.1,
      "error": 0.5
    },
    {
      "product": "C/C=C1\\C=NC1.O",
      "barrier": 69.2,
      "error": 0.5,
      "type": "loss of water"
    },
    {
      "product": "C=CC1C=NC1.O",
      "barrier": 70.3,
      "error": 0.5,
      "type": "loss of water"
    },
    {
      "product": "C.O=CC1C=NC1",
      "barrier": 90.8,
      "error": 0.5,
      "type": "loss of methane"
    },
    {
      "product": "C1=NCC1.CC=O",
      "barrier": 90.8,
      "error": 0.5,
      "type": "loss of acetaldehyde"
    }
  ]
}

---

{
  "reactant": "C=N/C(C)=C/S.NNC(N)=S",
  "reactions_kcal_mol": [
    {
      "product": "C=N[C@@](C)(C=S)[C@](N)(S)NN",
      "barrier": 35.4,
      "error": 0.8,
      "type": "addition"
    }
  ]
}

---

{
  "reactant": "CC/C(F)=C\\Cl",
  "reactions_kcal_mol": [
    {
      "product": "CC=C=CCl.F",
      "barrier": 76.8,
      "error": 0.4,
      "type": "loss of hydrogen fluoride"
    },
    {
      "product": "CCC#CCl.F",
      "barrier": 79.4,
      "error": 0.4,
      "type": "loss of hydrogen fluoride"
    }
  ]
}

---

{
  "reactant": "C/C=C(\\OC)C(N)Cl",
  "reactions_kcal_mol": [
    {
      "product": "C/C=C(/C=N)OC.Cl",
      "barrier": 17.5,
      "error": 0.6,
      "type": "loss of hydrogen chloride"
    },
    {
      "product": "C=C/C(=C/N)OC.Cl",
      "barrier": 31.6,
      "error": 0.6,
      "type": "loss of hydrogen chloride"
    },
    {
      "product": "CC(C)C(=O)C(N)Cl",
      "barrier": 77.7,
      "error": 0.6,
      "type": "[1,3] shift of a group"
    }
  ]
}

---

{
  "reactant": "C/N=N\\C1(Cl)CCS1",
  "reactions_kcal_mol": [
    {
      "product": "C/N=N\\C1=CCS1.Cl",
      "barrier": 34.8,
      "error": 0.6,
      "type": "loss of hydrogen chloride"
    },
    {
      "product": "CN=[N+]=C(Cl)CC[S-]",
      "barrier": 44.6,
      "error": 2.1,
      "type": "ring opening"
    },
    {
      "product": "C=N/N=C(/Cl)CCS",
      "barrier": 46.7,
      "error": 2.1
    },
    {
      "product": "C=N/N=C(/Cl)SCC",
      "barrier": 69.4,
      "error": 0.6
    }
  ]
}

---

{
  "reactant": "C[C@@H]1C[C@@H]1C(C)(C)[C@H](C)O",
  "reactions_kcal_mol": [
    {
      "product": "C=C(CC)C(C)(C)C(C)O",
      "barrier": 65.8,
      "error": 0.4
    }
  ]
}

---

{
  "reactant": "CNC(=S)SC(C)C",
  "reactions_kcal_mol": [
    {
      "product": "C/N=C(/S)SC(C)C",
      "barrier": 38.0,
      "error": 0.6,
      "type": "[1,3] hydrogen shift"
    },
    {
      "product": "C=CC.CNC(=S)S",
      "barrier": 47.9,
      "error": 0.6,
      "type": "loss of propene"
    },
    {
      "product": "CC(C)S.CN=C=S",
      "barrier": 49.8,
      "error": 0.6
    },
    {
      "product": "CSC(=N)SC(C)C",
      "barrier": 69.3,
      "error": 0.6,
      "type": "[1,3] shift of a group"
    }
  ]
}

---

{
  "reactant": "CC1=CC(C)(C)C1(O)O",
  "reactions_kcal_mol": [
    {
      "product": "CC(C)=CC(C)=C(O)O",
      "barrier": 38.1,
      "error": 0.4,
      "type": "ring opening"
    },
    {
      "product": "CC1=CC(C)(C)C1=O.O",
      "barrier": 43.4,
      "error": 0.4,
      "type": "loss of water"
    },
    {
      "product": "C/C=C/C(C)(C)C(=O)O",
      "barrier": 60.2,
      "error": 0.4
    },
    {
      "product": "CC1(C)C[C@@]2(C)O[C@@]12O",
      "barrier": 70.0,
      "error": 0.4
    }
  ]
}